Computed reactions and barriers (gas phase, no zero-point energy; relative to separate molecules; products apart, ions in contact; closed-shell steps only; from a machine-learned potential)

reactant: CC(C)C(=[O:1])[CH:2](C)C
product: CC(C)C([OH:1])=[C:2](C)C
bonds: broken C2-H3; formed O1-H3
barrier: 72.1 ± 0.3 kcal/mol
reaction energy: 11.6 ± 0.3 kcal/mol

reactant: CC(C)[C:2]([CH:1](C)C)=[O:3]
product: CC(C)[CH:2]1[C:1](C)(C)[O:3]1
bonds: broken C1-H4; formed C1-O3, C2-H4
barrier: 81.1 ± 2.0 kcal/mol
reaction energy: 20.7 ± 0.3 kcal/mol

reactant: CC(C)[C:1](=O)[CH:2](C)[CH3:3]
product: CC(C)[CH:1]=O.C[CH:2]=[CH2:3]
bonds: broken C1-C2, C3-H4; formed C1-H4
barrier: 82.8 ± 0.3 kcal/mol
reaction energy: 30.4 ± 0.3 kcal/mol

reactant: C[CH:1](C)[C:2](=O)[CH:3](C)C
product: C[C:1](C)=[C:2]=O.C[CH2:3]C
bonds: broken C1-H4, C2-C3; formed C3-H4
barrier: 86.7 ± 0.4 kcal/mol
reaction energy: 30.1 ± 0.3 kcal/mol

* * *

reactant: CB1C(O)(F)[CH2:3]1.C[C:1](S)=[C:2]1CC1
product: CB1[C@](O)(F)[C@@H:3]1[C:2]1([C@@H:1](C)S)CC1
bonds: broken C3-H4; formed C1-H4, C2-C3
barrier: 69.5 ± 1.0 kcal/mol
reaction energy: -32.8 ± 0.8 kcal/mol

* * *

reactant: C[O:4][CH:1]([O-])C[CH2:2][Cl:3]
product: C[O:4][CH2:2]C[CH:1]=O.[Cl-:3]
bonds: broken C1-O4, C2-Cl3; formed C2-O4
barrier: 18.2 ± 0.5 kcal/mol
reaction energy: -24.3 ± 0.5 kcal/mol

reactant: CO[CH:1]([O-])[CH2:2][CH2:3][Cl:4]
product: CO[CH:1]=O.[CH2:2]=[CH2:3].[Cl-:4]
bonds: broken C1-C2, C3-Cl4
barrier: 25.8 ± 0.5 kcal/mol
reaction energy: -21.3 ± 0.5 kcal/mol

reactant: [O-][CH:1](CCCl)[O:3][CH3:2]
product: O=[CH:1]CCCl.[CH2-:2][OH:3]
bonds: broken C1-O3, C2-H4; formed O3-H4
barrier: 78.8 ± 0.5 kcal/mol
reaction energy: 55.4 ± 0.5 kcal/mol

* * *

reactant: CC[C@]1(N)OC[S:1][C@H:2]1[OH:3]
product: CCC(N)(OC[SH:1])[CH:2]=[O:3]
bonds: broken S1-C2, O3-H4; formed S1-H4
barrier: 51.6 ± 0.6 kcal/mol
reaction energy: 12.0 ± 0.6 kcal/mol

reactant: CC[C@@:1]1([NH2:2])[C@H](O)SC[O:3]1
product: CC[C:1](C(O)SC[OH:3])=[NH:2]
bonds: broken C1-O3, N2-H4; formed O3-H4
barrier: 52.5 ± 0.6 kcal/mol
reaction energy: 7.7 ± 0.6 kcal/mol

* * *

reactant: C/C(CN)=N/[N:1]1[CH2:2][CH2:3]1
product: C/C(CN)=N/[N:1]=[CH:3]/[CH3:2]
bonds: broken N1-C2, C3-H4; formed C2-H4
barrier: 50.8 ± 2.1 kcal/mol
reaction energy: -23.2 ± 0.6 kcal/mol

* * *

reactant: CC[C:2]1(C(F)=[CH2:1])C[CH2:3]1
product: CC[C:2]1=C(F)[CH2:1][CH2:3]C1
bonds: broken C2-C3; formed C1-C3
barrier: 55.0 ± 2.1 kcal/mol
reaction energy: -22.0 ± 0.6 kcal/mol

reactant: CCC1([C:2](=[CH2:1])[F:3])CC1
product: CCC1([C:2]#[CH:1])CC1.[FH:3]
bonds: broken C1-H4, C2-F3; formed F3-H4
barrier: 71.7 ± 0.6 kcal/mol
reaction energy: 27.0 ± 0.6 kcal/mol

* * *

reactant: N[C@@:1]1([C@H](Cl)[N:2]=[S:3])C[O:4]1
product: N[C@@:1]12C[O:4][S:3][N:2]1[C@H]2Cl
bonds: broken C1-O4; formed C1-N2, S3-O4
barrier: 19.6 ± 2.1 kcal/mol
reaction energy: -10.9 ± 2.1 kcal/mol

reactant: Cl[C@H:3](N=[S:4])[C@:2]1([NH2:1])CO1
product: C1O[C:2]1=[NH:1].Cl/[CH:3]=N/[SH:4]
bonds: broken N1-H5, C2-C3; formed S4-H5
barrier: 33.8 ± 2.1 kcal/mol
reaction energy: 10.0 ± 2.1 kcal/mol

reactant: S=N[C@@H](Cl)[C@:2]1([NH2:1])C[O:3]1
product: S=NC(Cl)[C:2](C[OH:3])=[NH:1]
bonds: broken N1-H4, C2-O3; formed O3-H4
barrier: 40.1 ± 2.1 kcal/mol
reaction energy: -10.3 ± 2.1 kcal/mol

reactant: Cl[C@@H]([C@]1([NH2:1])CO1)[N:2]=[S:3]
product: Cl[C@H]1[C@@]2(CO2)[NH:1][S:3][NH:2]1
bonds: broken N1-H4; formed N1-S3, N2-H4
barrier: 41.9 ± 2.1 kcal/mol
reaction energy: -15.3 ± 2.1 kcal/mol

reactant: S=[N:4][C@@H:3](Cl)[C@:2]1([NH2:1])CO1
product: C1O[C:2]1=[NH:1].[S-]/[NH+:4]=[CH:3]/Cl
bonds: broken N1-H5, C2-C3; formed N4-H5
barrier: 42.9 ± 2.1 kcal/mol
reaction energy: 18.6 ± 2.1 kcal/mol

reactant: N[C@@]1([C@H:1](Cl)N=[S:2])CO1
product: NC1(/[C:1](Cl)=N\[SH:2])CO1
bonds: broken C1-H3; formed S2-H3
barrier: 55.0 ± 2.1 kcal/mol
reaction energy: -16.1 ± 2.1 kcal/mol

* * *

reactant: C[CH2:1]S/[CH:2]=N/C=[O:3]
product: C[C@@H:1]1S[C@@H:2]1/N=C\[OH:3]
bonds: broken C1-H4; formed C1-C2, O3-H4
barrier: 53.9 ± 0.5 kcal/mol
reaction energy: 3.7 ± 0.5 kcal/mol

* * *

reactant: CCON(C)[C@@H:1]([Br:2])[C@@H:3](C)Cl
product: CCON(C)/[CH:1]=[C:3](\C)Cl.[BrH:2]
bonds: broken C1-Br2, C3-H4; formed Br2-H4
barrier: 33.1 ± 0.7 kcal/mol
reaction energy: 24.4 ± 0.7 kcal/mol

reactant: CC[O:1][N:2]([C@@H](Br)[C@@H](C)Cl)[CH3:3]
product: CC[OH:1].C[C@@H](Cl)[C@H](Br)[N:2]=[CH2:3]
bonds: broken O1-N2, C3-H4; formed O1-H4
barrier: 61.4 ± 0.7 kcal/mol
reaction energy: -15.0 ± 0.7 kcal/mol

reactant: CCON(C)[C@@H](Br)[C@@H:1]([CH3:2])[Cl:3]
product: CCON(C)C(Br)[CH:1]=[CH2:2].[ClH:3]
bonds: broken C1-Cl3, C2-H4; formed Cl3-H4
barrier: 65.6 ± 0.7 kcal/mol
reaction energy: 20.9 ± 0.7 kcal/mol

reactant: C[C@@H](Cl)[C@H](Br)N(C)[O:3][CH2:2][CH3:1]
product: C[C@@H](Cl)[C@H](Br)N(C)[OH:3].[CH2:1]=[CH2:2]
bonds: broken C1-H4, C2-O3; formed O3-H4
barrier: 70.8 ± 0.7 kcal/mol
reaction energy: 19.5 ± 0.7 kcal/mol

* * *

reactant: CC[CH:1]([O:2]CF)[SiH2:3]C(C)=O
product: CC[CH2:1][SiH:3](C(C)=O)[O:2]CF
bonds: broken C1-O2, Si3-H4; formed C1-H4, O2-Si3
barrier: 53.2 ± 0.7 kcal/mol
reaction energy: -42.0 ± 0.7 kcal/mol

reactant: CCC([O:1]CF)[SiH2:2]C(C)=O
product: CCC([OH+:1]CF)/[SiH:2]=C(/C)[O-]
bonds: broken Si2-H3; formed O1-H3
barrier: 64.5 ± 0.7 kcal/mol
reaction energy: 62.8 ± 0.7 kcal/mol

reactant: CCC(O[CH2:1]F)[SiH2][C:2](C)=[O:3]
product: CC[C@@H](O[C:1]F)[SiH2][C@@H:2](C)[OH:3]
bonds: broken C1-H4, C1-H5; formed C2-H5, O3-H4
barrier: 65.2 ± 0.7 kcal/mol
reaction energy: 34.9 ± 0.7 kcal/mol

reactant: CCC(OCF)[SiH2:1][C:2]([CH3:3])=[O:4]
product: CCC(OCF)[SiH2:1][O:4][CH:2]=[CH2:3]
bonds: broken Si1-C2, C3-H5; formed Si1-O4, C2-H5
barrier: 68.2 ± 0.7 kcal/mol
reaction energy: -14.4 ± 0.7 kcal/mol

reactant: CCC(O[CH2:1]F)[SiH2][C:2](C)=[O:3]
product: CC[C@H]1O[C@@H:1](F)[C@:2](C)([OH:3])[SiH2]1
bonds: broken C1-H4; formed C1-C2, O3-H4
barrier: 87.4 ± 0.7 kcal/mol
reaction energy: -7.5 ± 0.7 kcal/mol

* * *

reactant: CC[B:2]1O[CH2:3]1.FC(CCl)C[SH:1]
product: CC[B:2](O[CH3:3])[S:1]CC(F)CCl
bonds: broken S1-H4, B2-C3; formed S1-B2, H4-C3
barrier: 20.4 ± 0.8 kcal/mol
reaction energy: -53.0 ± 0.8 kcal/mol

reactant: CC[B:2]1O[CH2:3]1.F[CH:1](CS)CCl
product: CC[B:2](O[CH3:3])[C:1](F)(CS)CCl
bonds: broken C1-H4, B2-C3; formed C1-B2, H4-C3
barrier: 45.0 ± 0.8 kcal/mol
reaction energy: -35.2 ± 0.8 kcal/mol

reactant: CC[B:3]1O[CH2:4]1.FC(CS)[CH2:1][Cl:2]
product: CC[B:3](O[CH2:4][CH2:1]C(F)CS)[Cl:2]
bonds: broken C1-Cl2, B3-C4; formed C1-C4, Cl2-B3
barrier: 62.5 ± 0.9 kcal/mol
reaction energy: -69.0 ± 0.8 kcal/mol

reactant: CC[B:2]1[CH2:3][O:4]1.FC(CCl)C[SH:1]
product: CC[BH-:2]([SH+:1]CC(F)CCl)[CH:3]=[O:4]
bonds: broken B2-O4, C3-H5; formed S1-B2, B2-H5
barrier: 63.9 ± 0.8 kcal/mol
reaction energy: 4.5 ± 0.8 kcal/mol

* * *

reactant: FC1=C2[N:1](S1)[S:2]2.N1O[BH:3]1
product: FC1=[S+][N:1]([BH-:3]2NO2)C1=[S:2]
bonds: broken N1-S2; formed N1-B3
barrier: 2.9 ± 2.1 kcal/mol
reaction energy: -60.2 ± 2.1 kcal/mol